Substituent effects on [R]c1ccco1 with nitrone ([3+2] cycloaddition), computed (gas phase, no zero-point energy; relative to separate molecules; lowest routes found; ±0.8 kcal/mol)

R = hydroxy: C=[N+](C)[O-].Oc1ccco1 → CN1C[C@@]2(O)OC=C[C@H]2O1

barrier, kcal/mol
C=[N+](C)[O-].O=C(O)c1ccco1 → CN1C[C@@]2(C(=O)O)OC=C[C@H]2O1: 16.2
C=[N+](C)[O-].Oc1ccco1 → CN1C[C@@]2(O)OC=C[C@H]2O1: 16.3
C=[N+](C)[O-].Clc1ccco1 → CN1C[C@@]2(Cl)OC=C[C@H]2O1: 16.6
C=[N+](C)[O-].FC(F)(F)c1ccco1 → CN1C[C@@]2(C(F)(F)F)OC=C[C@H]2O1: 17.1
C=[N+](C)[O-].CCc1ccco1 → CC[C@@]12CN(C)O[C@@H]1C=CO2: 19.2
C=[N+](C)[O-].c1coc(C2CO2)c1 → CN1C[C@@]2([C@H]3CO3)OC=C[C@H]2O1: 19.4